Computed reactions and their energies (electronic energies, gas phase; products apart; machine-learned potential, ±3 kJ/mol)

CCC/[C:1](C)=C/C(N)=[C:2]=O>>CCC[C:1]1(C)C=C(N)[C:2]1=O
formed C1-C2
ΔE = -46 kJ/mol

CCC/C([CH3:1])=[CH:2]/[C:3](N)=[C:4]=O>>CCCC(=[CH2:1])[C@@H:2]1[C@@H:3](N)[C:4]1=O
broken C1-H5; formed C2-C4, C3-H5
ΔE = 78 kJ/mol

C[CH2:1]C/[C:2](C)=C/C(N)=[C:3]=O>>C[C@@H:1]1C[C@@:2]1(C)/C=C(/N)[CH:3]=O
broken C1-H4; formed C1-C2, C3-H4
ΔE = -14 kJ/mol

CC[CH2:1]/C(C)=[CH:2]/C(N)=[C:3]=[O:4]>>CC/[CH:1]=C(/C)[CH:2]1C(N)=[C:3]1[OH:4]
broken C1-H5; formed C2-C3, O4-H5
ΔE = 148 kJ/mol

CCC/C(C)=C/[C:1]([NH2:2])=[C:3]=O>>CCC/C(C)=C/[CH:1]=[NH:2].[O+]#[C-:3]
broken C1-C3, N2-H4; formed C1-H4
ΔE = -40 kJ/mol